Computed reactions, easiest found (gas phase, no zero-point energy; relative to the pair in contact; products in contact; closed-shell steps only)

# COC(=O)C=C=[N+]([O-])[O-].F

| product | barrier (kJ/mol) | reaction energy (kJ/mol) |
|---|---|---|
| COC(=O)/C=C\ON=O.[F-] | 221 ± 3 | 40 ± 3 |

* * *

# C=[N+]([O-])[O-].FC1C=CCC1

| product | barrier (kJ/mol) | reaction energy (kJ/mol) |
|---|---|---|
| C=[N+]([O-])OC1C=CCC1.[F-] | 119 ± 3 | 95 ± 3 |
| C[N+](=O)[O-].FC1C=C[CH-]C1 | 124 ± 3 | 90 ± 3 |
| C1=CCC=C1.C=[N+]([O-])O.[F-] | 158 ± 3 | 66 ± 3 |

* * *

# CC#[O+].S=C=S

| product | barrier (kJ/mol) | reaction energy (kJ/mol) |
|---|---|---|
| C1=[S+]S1.C=C=O | 362 ± 9 | 224 ± 2 |

* * *

# S=C=S.[N-]=[N+]=[N-]

| product | barrier (kJ/mol) | reaction energy (kJ/mol) |
|---|---|---|
| [N-]=[N+]=NC(=S)[S-] | 26 ± 2 | -29 ± 2 |

* * *

# S=C=S.[BH4-]

| product | barrier (kJ/mol) | reaction energy (kJ/mol) |
|---|---|---|
| B.S=C[S-] | 59 ± 2 | 2 ± 1 |

* * *

# S=C=S.[Cl-]

| product | barrier (kJ/mol) | reaction energy (kJ/mol) |
|---|---|---|
| S=C([S-])Cl | 26 ± 1 | 12 ± 1 |

* * *

# S=C=S.[O-]O

| product | barrier (kJ/mol) | reaction energy (kJ/mol) |
|---|---|---|
| O=S=C=S.[OH-] | 54 ± 2 | -8 ± 9 |
| OOC(=S)[S-] | 57 ± 2 | -166 ± 2 |
| [O-][OH+]C(=S)[S-] | 61 ± 2 | 35 ± 2 |